Lowest calculated barriers found (electronic energies, gas phase; closed-shell steps only; machine-learned potential)

Reactant: COC(C)(C)C(=N)C(C)O
Product: CCC(O)C(=N)C(C)(C)O
Reaction energy: -11 ± 1 kcal/mol
Barrier: 104 ± 1 kcal/mol

* * *

Reactant: O[C@@H]1[C@@H](S)N1O
Product: ONC(O)C=S
Reaction energy: -12 ± 1 kcal/mol
Barrier: 35 ± 1 kcal/mol

Reactant: O[C@@H]1[C@@H](S)N1O
Product: O=CN(O)CS
Reaction energy: -31 ± 1 kcal/mol
Barrier: 41 ± 1 kcal/mol

Reactant: O[C@@H]1[C@@H](S)N1O
Product: O=NC(O)CS
Reaction energy: -13 ± 1 kcal/mol
Barrier: 44 ± 2 kcal/mol

Reactant: O[C@@H]1[C@@H](S)N1O
Product: O=CC(S)NO
Reaction energy: -18 ± 1 kcal/mol
Barrier: 47 ± 1 kcal/mol

Reactant: O[C@@H]1[C@@H](S)N1O
Product: O=NC(S)CO
Reaction energy: -7 ± 1 kcal/mol
Barrier: 52 ± 2 kcal/mol

* * *

Reactant: C/C(F)=C/[Si](C)([SiH3])[SiH2]O
Product: C[C@@]1(F)C[Si@](C)([SiH3])[SiH2]O1
Reaction energy: -12 ± 1 kcal/mol
Barrier: 65 ± 1 kcal/mol

Reactant: C/C(F)=C/[Si](C)([SiH3])[SiH2]O
Product: C[C@@]1(F)C[Si@@](C)([SiH3])[SiH2]O1
Reaction energy: -12 ± 1 kcal/mol
Barrier: 65 ± 1 kcal/mol

Reactant: C/C(F)=C/[Si](C)([SiH3])[SiH2]O
Product: C/C=C/[Si](C)([SiH2]O)[SiH2]F
Reaction energy: -41 ± 1 kcal/mol
Barrier: 69 ± 1 kcal/mol